Computed reactions, easiest found (gas phase, electronic energies; relative to separate molecules; products apart, ions in contact; closed-shell steps only; from a machine-learned potential)

product, barrier, reaction energy (eV)

From CC(=O)C(C)(C)C(=O)/C=N\O
CC(=O)C(C)(C)C1(O)C=NO1	2.39 ± 0.03	0.60 ± 0.03
C[C@@H]1O[C@@H](N=O)C(=O)C1(C)C	2.50 ± 0.03	0.70 ± 0.03
C=C=O.CC(C)=C(O)/C=N\O	2.73 ± 0.03	1.34 ± 0.03  (loss of ketene)
CC(=O)C(C)C.O=C=CN=O	3.19 ± 0.03	1.55 ± 0.03
CC(=O)C(C)(C)C([O-])=C=[NH+]O	3.20 ± 0.03	1.24 ± 0.03  ([1,2] hydrogen shift)
CC(=O)C(C)(C)C(=O)CN=O	3.28 ± 0.03	0.66 ± 0.03  ([1,3] hydrogen shift)
C=C(C)C(=O)/C=N\O.CC=O	3.39 ± 0.03	1.19 ± 0.03  (loss of acetaldehyde)

From FOC1CC1=S
F.O=CC=C=S	0.31 ± 0.02	-4.13 ± 0.02  (loss of hydrogen fluoride)
O=CC[C]SF	0.44 ± 0.02	-3.28 ± 0.02

From C=N/C(=C(/F)OCO)C(C)O
C=N[C@@H](C(=O)F)[C@@H](C)O.C=O	1.22 ± 0.03	-0.36 ± 0.03  (loss of formaldehyde)
CC(O)/C(=N/CCO)C(=O)F	1.77 ± 0.04	-1.19 ± 0.03  ([1,5] shift of a group)
C=N/C(=C(\O)F)C(C)O.C=O	2.13 ± 0.03	0.38 ± 0.03  (loss of formaldehyde)
C[C@@H](O)C1=NCOCO[C@H]1F	2.43 ± 0.04	-0.70 ± 0.03
CC=O.CN=C=C(F)OCO	2.63 ± 0.03	1.49 ± 0.03  (loss of acetaldehyde)

From C[C@@H](S)C[C@](F)(Cl)C#N
C[C@@H]1C[C@](F)(Cl)C(=N)S1	2.57 ± 0.03	-0.60 ± 0.03
C[C@@H]1C[C@](F)(Cl)[C]NS1	2.66 ± 0.03	1.58 ± 0.03
CC(S)/C=C(/Cl)C#N.F	2.85 ± 0.03	0.26 ± 0.03  (loss of hydrogen fluoride)
C=C(C)S.N=C=C(F)Cl	3.15 ± 0.03	2.41 ± 0.03
C=CCC(F)(Cl)C#N.S	3.17 ± 0.09	0.89 ± 0.03  (loss of hydrogen sulfide)
CC(F)(Cl)C#N.CC=S	3.75 ± 0.03	0.85 ± 0.03
N=C1C[C@@H](S)C[C@]1(F)Cl	3.97 ± 0.03	-0.36 ± 0.03

From CC/C=C(\N)O.CCC1=C(Br)ON1
CC/C=C(\N)O[C@@]1(CC)NO[C@@H]1Br	1.70 ± 0.04	-1.07 ± 0.04  (addition)

From COC1CNSC1
COC(C=S)CN	3.00 ± 0.02	0.35 ± 0.02
C1=CSNC1.CO	3.04 ± 0.02	0.77 ± 0.02  (loss of methanol)
C1=CNSC1.CO	3.20 ± 0.02	0.77 ± 0.02  (loss of methanol)

From C=C=C(NC)NN
C=C/C(=N/C)NN	1.78 ± 0.02	-0.83 ± 0.02  ([1,3] hydrogen shift)
C=C=C([N-]N)[NH2+]C	2.26 ± 0.02	1.57 ± 0.02  ([1,3] hydrogen shift)
CNC1=C(C)NN1	3.25 ± 0.02	-0.24 ± 0.02

From CCC(=O)C(N)(Cl)OC
CCC(=O)C(=N)OC.Cl	0.72 ± 0.03	0.34 ± 0.03  (loss of hydrogen chloride)
C=O.CC/C(O)=C(/N)Cl	2.68 ± 0.03	1.10 ± 0.03  (loss of formaldehyde)
CCC(=O)C(=N)Cl.CO	2.80 ± 0.03	0.83 ± 0.03  (loss of methanol)
C/C=C(/O)C(N)(Cl)OC	3.20 ± 0.03	0.71 ± 0.03  ([1,3] hydrogen shift)

From O=N[C@@]1(S)NN[C@@H]1S
O/N=C(\[S-])N/[NH+]=C/S	1.28 ± 0.02	-0.33 ± 0.02
O=[NH+][C@@]1([S-])NN[C@@H]1S	1.29 ± 0.02	0.53 ± 0.02  ([1,3] hydrogen shift)
O=N[C@@]1(S)N[NH2+][C@@H]1[S-]	1.30 ± 0.02	0.68 ± 0.02  ([1,3] hydrogen shift)
O=N[C@@]1([S-])[NH2+]N[C@@H]1S	1.33 ± 0.02	0.41 ± 0.02  ([1,3] hydrogen shift)
O/N=C(/S)N/N=C\S	1.45 ± 0.03	-1.14 ± 0.03
[O-]N[C@@]1(S)N=[NH+][C@@H]1S	1.63 ± 0.03	0.89 ± 0.09  ([1,3] hydrogen shift)
O=NC1=[NH+]NC1S.[SH-]	2.26 ± 0.09	1.97 ± 0.09  (dissociation)
O=NC1(S)C=NN1.S	2.58 ± 0.02	0.81 ± 0.03  (loss of hydrogen sulfide)

From C/N=C(/N=C/C=C\O)PN
C/N=C(/N/C=C\C=O)PN	0.11 ± 0.03	-0.47 ± 0.03  ([1,5] hydrogen shift)

From O/C=C(/O)S.O=C1CCNC1
O=C(S)[C@@H](O)[C@]1(O)CCNC1	0.56 ± 0.03	-1.32 ± 0.03  (addition)

From C=C(O)CC(NC)=C(O)O
CN[C@@]1(C(=O)O)C[C@@]1(C)O	0.97 ± 0.03	-0.67 ± 0.03